Loss of ketene, calculated (gas phase, no zero-point energy; products apart; closed-shell steps only; from a machine-learned potential)

(barrier, reaction energy; kcal/mol)
- O=C1C[SiH2]CO1 → C1O[SiH2]1.C=C=O: 59.1 ± 0.4, 45.7 ± 0.4
- CC(=O)[C@@H](C)[C@@](C)(CO)SBr → C=C=O.CCC(C)(CO)SBr: 97.1 ± 0.8, 29.5 ± 0.8
- C=C(O)CSC(C)(C)N → C=C=O.CSC(C)(C)N: 90.1 ± 0.6, 16.1 ± 0.6
- C#CC(COC)C(C)=O → C=C=CCOC.C=C=O: 68.6 ± 0.4, 26.9 ± 0.4
- CC(=O)C1NNC1=O → C=C=O.OC1=CNN1: 66.4 ± 0.6, 60.0 ± 0.6
- C=CO[C@@H]1O[C@@H](N)C1=O → C=C=O.NC1OC=C1O: 66.1 ± 0.6, 26.3 ± 0.6